Computed reactant, transition state and product (gas phase, electronic energies; from a machine-learned potential, ±5 kJ/mol)

CC1=CCN(C)C1 → C=CC1(C)CN1C ([1,3] shift of a group)

Reactant (Å):
C 1.397 -0.386 1.993
C 0.404 0.019 0.958
C 0.069 1.248 0.566
C -1.031 1.191 -0.460
N -1.105 -0.228 -0.862
C -0.403 -0.433 -2.122
C -0.448 -0.984 0.219
H 0.905 -0.881 2.832
H 2.120 -1.094 1.583
H 1.939 0.475 2.377
H 0.486 2.166 0.957
H -0.844 1.818 -1.332
H -1.983 1.513 -0.028
H 0.652 -0.122 -2.081
H -0.444 -1.486 -2.391
H -0.900 0.133 -2.909
H 0.138 -1.808 -0.195
H -1.191 -1.423 0.893

Transition state (Å), 273 kJ/mol above it:
C 1.424 -0.388 1.603
C 0.272 0.071 0.776
C -0.016 1.395 0.548
C -1.188 1.836 -0.064
N -1.212 -0.698 -1.090
C -0.138 -0.759 -2.043
C -0.687 -0.974 0.243
H 1.081 -0.873 2.521
H 2.021 -1.127 1.064
H 2.063 0.445 1.886
H 0.731 2.130 0.828
H -1.280 2.859 -0.398
H -2.052 1.197 -0.159
H 0.720 -0.154 -1.723
H 0.217 -1.795 -2.121
H -0.480 -0.435 -3.023
H -0.178 -1.947 0.230
H -1.539 -1.064 0.924

Product (Å), at +92 kJ/mol:
C 1.490 -0.237 0.735
C 0.029 0.029 0.461
C -0.460 1.325 1.008
C -1.246 2.178 0.352
N -0.583 -0.363 -0.807
C 0.238 -1.044 -1.794
C -0.918 -1.123 0.391
H 1.694 -0.084 1.794
H 1.781 -1.255 0.486
H 2.118 0.453 0.171
H -0.135 1.554 2.018
H -1.570 3.098 0.815
H -1.575 1.956 -0.653
H 0.848 -0.314 -2.323
H 0.895 -1.811 -1.374
H -0.423 -1.523 -2.514
H -0.489 -2.115 0.482
H -1.931 -1.010 0.752

Bond lengths, start to saddle to product (Å; atoms in order): C4–N5 1.48, 2.73, 2.87; C2–N5 2.38, 2.50, 1.46